Computed reactions, easiest found (gas phase, no zero-point energy; reactants and products apart; ±0.6 kcal/mol)

C/C=C/C=C(\N)CCS

| product | reaction energy (kcal/mol) | barrier (kcal/mol) | kind |
|---|---|---|---|
| C/C=C/CC1(N)CCS1 | 3 | 33 |  |
| CC/C=C\C(=N)CCS | 4 | 34 | [1,5] hydrogen shift |
| C[C@@H]1C=C[C@@]1(N)CCS | 17 | 56 | ring closure (ring of 4) |
| C[C@@H]1C[C@H]1C(=N)CCS | 6 | 67 |  |
| CC/C=C\[C@@]1(N)C[C@@H]1S | 18 | 70 |  |
| C=C/C(N)=C/C=C/C.S | 18 | 75 | loss of hydrogen sulfide |
| C/C=C/C=C(/C)N.C=S | 27 | 84 |  |


Clc1ccco1.N#CSB1SS1

| product | reaction energy (kcal/mol) | barrier (kcal/mol) | kind |
|---|---|---|---|
| Cl[C@@]12C=C[C@@H](N=C1SB1SS1)O2 | 6 | 27 | [4+2] cycloaddition |